Reactions found by calculation (electronic energies, gas phase; products apart; ±0.7 kcal/mol)

reactant: CC/C(N=[O:1])=C(\C)[NH:2]CN
product: CCC(=N/[OH:1])/C(C)=[N:2]/CN
bonds: broken N2–H3; formed O1–H3
barrier: 0.9 kcal/mol
reaction energy: -7.1 kcal/mol

reactant: CC/C(N=O)=C(\C)[NH:1]C[NH2:2]
product: CCC(=N\[O-])/C(C)=[N:1]/C[NH3+:2]
bonds: broken N1–H3; formed N2–H3
barrier: 52.1 kcal/mol
reaction energy: 47.4 kcal/mol

reactant: CC/C(N=[O:1])=[C:2](\C)N[CH2:3][NH2:4]
product: CC/C(=N/[OH:1])[CH:2](C)N[CH:3]=[NH:4]
bonds: broken C3–H5, N4–H6; formed O1–H6, C2–H5
barrier: 68.9 kcal/mol
reaction energy: -17.2 kcal/mol

reactant: CC/[C:1](N=O)=[C:2](\C)NC[NH2:3]
product: CC[CH:1](N=O)[C:2]1(C)NC[NH:3]1
bonds: broken N3–H4; formed C1–H4, C2–N3
barrier: 77.2 kcal/mol
reaction energy: 23.9 kcal/mol

reactant: NCN/C(=C(\N=O)[CH2:2][CH3:1])[CH3:3]
product: NCNC(C(N=O)=[CH2:2])=[CH2:3].[CH4:1]
bonds: broken C1–C2, C3–H4; formed C1–H4
barrier: 88.8 kcal/mol
reaction energy: 32.6 kcal/mol